Calculated relative energies of isomers, eV (gas phase, no zero-point energy; best shapes found; ±0.02 eV)

NC1C=C1C(=O)/N=C\F < [NH2+]=CC=C=C([O-])/N=C\F < [NH2+]=C1C=C1/C([O-])=N\CF
0.00, 0.23, 0.65

---

C/C=C1\CN=C1CF < C/C=C1/CN=C1CF < CC#C/C(CF)=N\C < C#C/C(CF)=N\CC < C=NC(=C=CC)CF < C/N=C(/CF)C1=CC1
0.00, 0.01, 0.27, 0.44, 0.47, 1.28

---

CNC1(OC)CCNOC1 < C=CC(CON)(NC)OC < C=[C-]C(CON)([NH2+]C)OC
0.00, 0.60, 3.19

---

CC1(Cl)CCCO1 < C/C(Cl)=C/CCO < C[C@@H](Cl)[C@@H]1CCO1
0.00, 0.66, 1.02